Addition, calculated reaction energy and barrier (gas phase, electronic energies; relative to separate molecules; closed-shell steps only)

(reaction energy, barrier; kJ/mol)
C=C(C)/C=N/C.NN>>CN/C=C(/C)CNN  -51 ± 2  123 ± 2
C/N=C/CF.C=CC(=C)C>>C=C[C@H](C)C[C@@H](CF)N=C  -69 ± 3  135 ± 3
C/N=C/CO.NO>>CNC(CO)ON  -60 ± 2  199 ± 2
Br.C=NCC(=C)C>>C=C(C)CN(C)Br  +11 ± 2  216 ± 9
C/N=C\CF.CC(=O)O>>C=N[C@H](CF)O[C@H](C)O  +27 ± 3  221 ± 3
C=NCC(C)(C)C.c1c[nH]cn1>>CN(CC(C)(C)C)n1ccnc1  +26 ± 4  392 ± 4